Computed reactions, easiest found (electronic energies, gas phase; products apart; closed-shell steps only; from a machine-learned potential)

{
  "reactant": "CC(=N)CCCN",
  "reactions_kcal_mol": [
    {
      "product": "CC1(N)CCCN1",
      "barrier": 45,
      "reaction_energy": -8,
      "error": 1
    },
    {
      "product": "CC(N)CCC=N",
      "barrier": 58,
      "reaction_energy": 1,
      "error": 1
    },
    {
      "product": "C=C(N)CCCN",
      "barrier": 68,
      "reaction_energy": 3,
      "error": 1,
      "type": "[1,3] hydrogen shift"
    },
    {
      "product": "C=CCC(C)=N.N",
      "barrier": 72,
      "reaction_energy": 14,
      "error": 1,
      "type": "loss of ammonia"
    },
    {
      "product": "C.N=C1CCCN1",
      "barrier": 81,
      "reaction_energy": -4,
      "error": 1,
      "type": "loss of methane"
    },
    {
      "product": "C.N#CCCCN",
      "barrier": 98,
      "reaction_energy": 2,
      "error": 1,
      "type": "loss of methane"
    },
    {
      "product": "CC#N.CCCN",
      "barrier": 100,
      "reaction_energy": 5,
      "error": 1
    },
    {
      "product": "C=N.CCC(C)=N",
      "barrier": 106,
      "reaction_energy": 20,
      "error": 1
    }
  ]
}
{
  "reactant": "CSC/C=C1\\[C@@H](N)C[C@]1([SiH3])Br",
  "reactions_kcal_mol": [
    {
      "product": "C=C[C@@H]1[C@@H](N)C[C@]1([SiH3])Br.C=S",
      "barrier": 45,
      "reaction_energy": 29,
      "error": 1
    },
    {
      "product": "Br.CS/C=C/C1=C([SiH3])CC1N",
      "barrier": 47,
      "reaction_energy": 16,
      "error": 1,
      "type": "loss of hydrogen bromide"
    },
    {
      "product": "C=C=C1[C@@H](N)C[C@]1([SiH3])Br.CS",
      "barrier": 84,
      "reaction_energy": 36,
      "error": 1,
      "type": "loss of methanethiol"
    },
    {
      "product": "CSCC[C@]12N[C@H]1C[C@]2([SiH3])Br",
      "barrier": 86,
      "reaction_energy": 15,
      "error": 1
    },
    {
      "product": "CSC/C=C(\\C=N)C(C)([SiH3])Br",
      "barrier": 94,
      "reaction_energy": -7,
      "error": 1
    },
    {
      "product": "CSCC#C[C@@H](N)C[C@H]([SiH3])Br",
      "barrier": 106,
      "reaction_energy": 12,
      "error": 1
    }
  ]
}
{
  "reactant": "CC1=C(Cl)CC(C)S1",
  "reactions_kcal_mol": [
    {
      "product": "C=CCC(Cl)C(C)=S",
      "barrier": 70,
      "reaction_energy": 22,
      "error": 2
    },
    {
      "product": "CC/C=C(/Cl)C(C)=S",
      "barrier": 74,
      "reaction_energy": 20,
      "error": 1
    },
    {
      "product": "C/C=C/C(Cl)C(C)=S",
      "barrier": 80,
      "reaction_energy": 20,
      "error": 1
    },
    {
      "product": "C[C@@H]1S[C@H]2C[C@]1(Cl)C2",
      "barrier": 80,
      "reaction_energy": 13,
      "error": 2
    },
    {
      "product": "C[C@@H]1C=C[C@@](C)(Cl)S1",
      "barrier": 82,
      "reaction_energy": 3,
      "error": 2
    }
  ]
}
{
  "reactant": "COC(=C=O)C(N)C#N",
  "reactions_kcal_mol": [
    {
      "product": "COC#CO.N#CC=N",
      "barrier": 58,
      "reaction_energy": 54,
      "error": 1
    },
    {
      "product": "C#N.COC1=C(N)C1=O",
      "barrier": 68,
      "reaction_energy": 24,
      "error": 1,
      "type": "loss of hydrogen cyanide"
    },
    {
      "product": "C=O.N#CC(N)C#CO",
      "barrier": 70,
      "reaction_energy": 33,
      "error": 1,
      "type": "loss of formaldehyde"
    },
    {
      "product": "COC1=CC(N)=NC1=O",
      "barrier": 77,
      "reaction_energy": -40,
      "error": 1
    }
  ]
}